Isomers by computed energy, kcal/mol (gas phase, electronic energies; best shapes found; ±0.6 kcal/mol)

| isomer | energy |
|---|---|
| S[C@@H]1C=NCO[C@@H]1Cl | 0 |
| Cl[C@H]1OCN[C@H]2S[C@@H]12 | 5 |
| C=N[C@@H](Cl)[C@@H](S)C=O | 9 |
| C=N/C=C(/S)C(O)Cl | 10 |